Calculated reactions (electronic energies, gas phase; relative to separate molecules; closed-shell steps only; from a machine-learned potential)

product, barrier (kcal/mol)

CCC(O)=C=C(O)O
CC/C(O)=C\C(=O)O	26.5 ± 0.3
CC/C(O)=C/C(=O)O	29.0 ± 0.3
CCC(=O)C#CO.O	40.9 ± 0.3
CCC(O)=C=C=O.O	46.3 ± 0.3
CC.O=C(O)C#CO	70.9 ± 0.3


CCC(Cl)/C(C)=C/Cl
C/C=C/C(C)=C/Cl.Cl	50.7 ± 0.6
C/C(=C\Cl)CCl.C=C	63.6 ± 0.6
C/C(=C\Cl)C(C)CCl	71.8 ± 0.6
C[C@@]1(CCl)CC[C@H]1Cl	101.8 ± 0.6


CSC1CNO1.O=C1CNN1S
CNN(S)C(=O)N1CC(SC)O1	66.9 ± 0.9


CC1(S)CCCSC1
CCCSCC(C)=S	79.3 ± 0.6
C=CCC(C)(S)CS	82.7 ± 2.1
CC(C)(S)CCC=S	82.7 ± 2.1
C[C@@H]1CSCC[C@@H]1S	84.0 ± 0.6
SCC1CCCSC1	90.5 ± 0.6
C[C@@H]1C[C@@](C)(S)CS1	95.9 ± 0.6
CSCCCC(C)=S	99.2 ± 0.6


CP(=[NH2+])=C([O-])F.OC#CC1CC1
C=C.CP(N)C1(F)C=C=C(O)O1	76.5 ± 0.8


CSC1(O)OC=C1C
CS/C(O)=C(\C)C=O	15.2 ± 0.6
CC1=COC1=O.CS	44.7 ± 0.6
C=S.CC1=C(O)OC1	50.2 ± 0.6


CCC(Cl)(OC)OC
CC=C(OC)OC.Cl	24.5 ± 0.6
CCC(=O)OC.CCl	57.8 ± 0.6
COC(C)(CCl)OC	66.3 ± 0.6
CCC(=O)Cl.COC	68.8 ± 0.6
C/C=C(/Cl)OC.CO	82.5 ± 0.6
C=C(OC)OC.CCl	93.1 ± 0.6


CC1=C(C=O)[O+]([BH-]2CC2/C=C\F)O1
C=C/C=C\F.CC(=O)C1=COBO1	0.7 ± 0.9


C=C(N)CC(C)(O)CC
C=C(C)N.CCC(C)=O	35.9 ± 0.6
C=C(C)N.C=C(O)CC	62.8 ± 0.6
CCC(C)(O)CC(C)=N	67.0 ± 0.6
C=C(N)CC(=C)CC.O	71.9 ± 0.6


CCN(C)C(O)(N=O)[SiH2]O
CCNC.O=NC(=O)[SiH2]O	37.6 ± 0.7
C/C=N/C.O/N=C(\O)[SiH2]O	48.3 ± 2.1


C=CC1(Br)NCC(=C=O)O1
Br.C=CC1=NCC(=C=O)O1	7.6 ± 0.7
C=C/C(Br)=N\CC(=O)C=O	48.5 ± 0.8
C[C@@H]1C(=O)C2=CN[C@@]1(Br)O2	65.8 ± 0.8


C#CC(C)(C)SC(=O)C(C)C
CC(C)=C=COC(=S)C(C)C	42.0 ± 0.8
C#CC(=C)C.CC(C)C(O)=S	50.3 ± 0.8
C#CC(C)(C)S.CC(C)=C=O	63.8 ± 0.8
C#CC(C)(C)SC(O)=C(C)C	73.1 ± 0.8